Computed reactant, transition state and product (gas phase, no zero-point energy; machine-learned potential, ±0.6 kcal/mol)

[BH3-][O+]=S(C)(=O)/C=C/C=C → BOS(C)(=O)=CCC=C ([1,5] hydrogen shift)

Reactant (Å):
C -0.843 0.099 -0.618
C -0.835 0.066 0.720
C -2.042 0.079 1.523
C -1.996 0.009 2.859
S 0.639 0.014 -1.523
C 0.925 1.649 -2.102
O 0.464 -0.858 -2.638
O 1.747 -0.207 -0.587
H -1.738 0.119 -1.227
H 0.114 -0.009 1.239
H -2.991 0.139 1.007
H -2.897 0.013 3.453
H -1.050 -0.063 3.378
H 0.084 1.937 -2.727
H 1.039 2.314 -1.252
H 1.839 1.604 -2.691
B 1.928 -1.667 0.281
H 1.983 -1.259 1.412
H 0.931 -2.290 0.020
H 2.944 -2.111 -0.164

Transition state (Å), 19 kcal/mol above it:
C -0.894 0.098 -0.690
C -0.525 0.051 0.662
C -1.558 -0.229 1.670
C -1.455 0.170 2.939
S 0.399 0.075 -1.750
C 1.098 1.677 -1.929
O 0.078 -0.448 -3.039
O 1.539 -0.617 -1.005
H -1.744 -0.455 -1.062
H 0.275 0.704 0.998
H -2.424 -0.783 1.333
H -2.231 -0.041 3.658
H -0.586 0.716 3.285
H 0.403 2.270 -2.515
H 1.250 2.106 -0.943
H 2.047 1.554 -2.447
B 1.267 -1.683 0.047
H 0.394 -1.134 0.864
H 0.641 -2.611 -0.385
H 2.273 -1.841 0.669

Product (Å), at -1 kcal/mol:
C -0.794 -0.964 -0.395
C -0.725 -0.557 1.060
C -1.630 0.596 1.389
C -1.233 1.714 1.996
S 0.220 -0.414 -1.493
C 0.539 1.294 -1.225
O -0.034 -0.732 -2.866
O 1.868 -0.833 -1.317
H -1.305 -1.858 -0.719
H 0.296 -0.316 1.370
H -2.663 0.487 1.084
H -1.923 2.518 2.207
H -0.204 1.848 2.309
H -0.365 1.830 -1.496
H 0.769 1.448 -0.175
H 1.381 1.569 -1.852
B 2.239 -1.915 -0.593
H -1.014 -1.426 1.653
H 1.426 -2.553 0.000
H 3.401 -2.160 -0.577

Bond lengths, start to saddle to product (Å; atoms in order): B17–H18 1.20, 1.32, 3.98; C2–H18 3.19, 1.51, 1.09


NCC(=O)N([SiH3])CO → C=O.NC/C(O)=N\[SiH3] (loss of formaldehyde)

Reactant (Å):
N 0.942 0.244 1.798
C 1.705 -0.294 0.680
C 0.964 0.002 -0.605
O 1.543 -0.011 -1.682
N -0.371 0.239 -0.464
Si -1.316 -0.055 1.009
C -1.043 0.492 -1.740
O -1.058 -0.629 -2.577
H 1.125 1.229 1.928
H 1.145 -0.232 2.665
H 1.763 -1.377 0.779
H 2.721 0.089 0.585
H -1.499 1.077 1.936
H -2.652 -0.208 0.375
H -1.077 -1.350 1.671
H -0.532 1.328 -2.221
H -2.076 0.755 -1.538
H -0.142 -0.765 -2.843

Transition state (Å), 31 kcal/mol above it:
N 1.146 0.214 1.852
C 1.710 -0.377 0.652
C 0.784 -0.150 -0.518
O 1.386 -0.264 -1.671
N -0.469 0.114 -0.392
Si -1.427 0.166 1.076
C -1.339 0.273 -2.106
O -0.715 -0.448 -2.928
H 1.409 1.185 1.944
H 1.449 -0.270 2.685
H 1.797 -1.456 0.783
H 2.697 -0.006 0.372
H -1.312 1.425 1.830
H -2.801 0.147 0.521
H -1.307 -1.028 1.927
H -1.200 1.361 -2.115
H -2.323 -0.043 -1.752
H 0.654 -0.309 -2.398

Product (Å), at 23 kcal/mol:
N 1.456 0.315 2.002
C 1.856 -0.324 0.763
C 0.766 -0.187 -0.278
O 1.253 -0.487 -1.487
N -0.439 0.139 -0.090
Si -1.271 0.472 1.390
C -1.906 -0.127 -2.950
O -0.808 -0.436 -3.359
H 1.706 1.294 2.010
H 1.894 -0.119 2.800
H 2.000 -1.391 0.933
H 2.785 0.053 0.331
H -0.938 1.781 1.985
H -2.692 0.571 0.976
H -1.219 -0.607 2.394
H -2.053 0.149 -1.899
H -2.767 -0.122 -3.630
H 0.520 -0.446 -2.135

Changing bonds at start, saddle and product (Å; atoms numbered as listed): N5–C7 1.47, 1.93, 3.22; O8–H18 0.96, 1.47, 1.81; O4–H18 2.18, 1.03, 0.98